Isomers, calculated energies in kcal/mol (gas phase, no zero-point energy; best shapes found; ±0.7 kcal/mol)

CC1=CNC(C=O)=[PH]=C1  0.0
CC1=CPC2=COC1N2  29.1
CC1=CP=C2COC1N2  39.2